Computed reactions, easiest found (gas phase, no zero-point energy; reactants and products apart; closed-shell steps only)

reaction, barrier, reaction energy (eV)
CC[C@](C)(CNO)[C@](C)(N)F >> CCC(C)(CNO)C(C)=N.F  1.15 ± 0.03  0.65 ± 0.03
CC[C@](C)(CNO)[C@](C)(N)F >> CC[C@](C)(C=N)[C@](C)(N)F.O  2.89 ± 0.03  -1.18 ± 0.03
BrCC1=CCO1.ClC12[CH-][S+]1O2 >> Cl[C@H]1OS[C@@H]1[C@]1(CBr)C=CO1  1.72 ± 0.03  -1.24 ± 0.03
O=C=NC(=O)N=O.SC1NC[SiH2]1 >> O=C=NC(=O)NO[SiH2]CN[C]S  0.64 ± 0.04  -2.14 ± 0.04
O=C=NC(=O)N=O.SC1NC[SiH2]1 >> O=C=NC(=O)N(O)[Si@H]1CN[C@H]1S  1.53 ± 0.04  -2.72 ± 0.04
CN(C#CCO)O[SiH3] >> C[N+](=C=CCO)[SiH2][O-]  1.27 ± 0.02  -2.17 ± 0.02
CN(C#CCO)O[SiH3] >> CN(C#CCO)[SiH2]O  1.80 ± 0.09  -3.10 ± 0.02
CN(C#CCO)O[SiH3] >> CN=C=C=CO.O[SiH3]  2.38 ± 0.02  -1.32 ± 0.03
CC/C(O)=C(\F)C(=O)F >> CCC(=O)/C(F)=C(\O)F  0.49 ± 0.03  0.43 ± 0.03
CC/C(O)=C(\F)C(=O)F >> CCC(=O)C(F)=C=O.F  1.39 ± 0.03  1.46 ± 0.03
CC/C(O)=C(\F)C(=O)F >> CCC(O)(F)C(F)=C=O  2.67 ± 0.03  1.34 ± 0.03
CC/C(O)=C(\F)C(=O)F >> O/C(F)=C(/F)C1(O)CC1  3.30 ± 0.03  1.93 ± 0.03
CC/C(O)=C(\F)C(=O)F >> CCC(O)=C(F)F.[C-]#[O+]  3.82 ± 0.03  1.12 ± 0.03
CC/C(O)=C(\F)C(=O)F >> C/C=C(/O)C(F)=C=O.F  3.90 ± 0.03  2.14 ± 0.03
C=C[C@@H]1C[C@H](N)C1 >> NC1CC=CCC1  2.41 ± 0.09  -1.07 ± 0.02
C=C[C@@H]1C[C@H](N)C1 >> C[C@H]1N[C@@H]2C[C@H]1C2  2.81 ± 0.02  -0.13 ± 0.02
C=C[C@@H]1C[C@H](N)C1 >> C1C[C@@H]2C[C@@H](C2)N1  3.37 ± 0.02  -0.27 ± 0.02
C=C[C@@H]1C[C@H](N)C1 >> C=CC(C)CC=N  3.84 ± 0.02  -0.32 ± 0.02
NC(=S)[C@]1(Br)C=NC[C@@H]1O >> N/C(S)=C(Br)/C=N\CC=O  1.66 ± 0.03  1.13 ± 0.03
NC(=S)[C@]1(Br)C=NC[C@@H]1O >> NC(=S)C(Br)/C=N\CC=O  3.80 ± 0.03  0.66 ± 0.03
NC(=S)[C@]1(Br)C=NC[C@@H]1O >> N=C=S.O[C@H]1CN=C[C@@H]1Br  3.83 ± 0.04  0.78 ± 0.03
NC(=S)[C@]1(Br)C=NC[C@@H]1O >> C/N=C\C(Br)(C=O)C(N)=S  3.94 ± 0.03  0.83 ± 0.03
O=CC1=C[C@H]2C[C@@]12Br >> O=CC1=C(Br)CC=C1  0.99 ± 0.09  -2.10 ± 0.02
O=CC1=C[C@H]2C[C@@]12Br >> O=C[C@]12C=C[C@@]1(Br)C2  1.19 ± 0.03  0.01 ± 0.02
O=CC1=C[C@H]2C[C@@]12Br >> BrC12CC=CC1=CO2  1.35 ± 0.03  -0.18 ± 0.03
O=CC1=C[C@H]2C[C@@]12Br >> O=CC1C=CC=C1Br  3.11 ± 0.02  -1.90 ± 0.02